Loss of methane: 6 computed examples (gas phase, no zero-point energy; products apart; closed-shell steps only; machine-learned potential)

(barrier, reaction energy; kJ/mol)
- C[C@@H](CCN)C[C@@H](C)O → C.CC(CC=O)CCN: 371 ± 3, 43 ± 3
- CC(O)C(O)=C=CN → C.NC=C=C(O)C=O: 379 ± 2, 29 ± 2
- C[C@@H](O)[C@H](CN)CCF → C.NC/C(=C\O)CCF: 449 ± 3, 55 ± 3
- C#CCC(=O)CC(=O)NC(C)=O → C.C#CCC(=O)CC(=O)N=C=O: 386 ± 4, 87 ± 4
- C=CC(C)(O)CC(=O)Cl → C.C=CC(=O)CC(=O)Cl: 380 ± 3, 42 ± 3
- COCC(=O)CC(=O)C(F)F → C.O=CC(=O)CC(=O)C(F)F: 369 ± 9, 15 ± 3